Isomers by computed energy, kJ/mol (electronic energies, gas phase; best shapes found; from a machine-learned potential)

C#CC(C)/C=N/N=C < C#CC(C)/C=N\N=C < C#C/C(C)=C/N=N\C
0, 6 ± 2, 39 ± 2

COC1=CC=C(C)C1 < COC1=CC(C)C=C1 < C[C@@H]1C=C[C@@]2(CO2)C1 < COC1C=CC(C)=C1 < C[OH+]c1ccc(C)[cH-]1
0, 7 ± 1, 36 ± 1, 37 ± 1, 271 ± 2

N=C1CC(=O)C=N1 < N#CN1CC(=O)C1 < O=C1CN=C=NC1 < O=C1CNC2=NC12 < O=C1CC2=NN2C1 < O=C1C=C=NNC1
0, 100 ± 2, 163 ± 2, 249 ± 2, 265 ± 2, 279 ± 2

C=CNNC(=O)C(F)F < CC1NNC(=C(F)F)O1 < C/C=N/NC(O)=C(F)F
0, 80 ± 3, 91 ± 3

CCC(=O)NC=O < CCC1=NOCO1 < CCC(=O)N1CO1
0, 232 ± 2, 305 ± 2

CC1=CSCC=C2CC12 < C/C=C1/C/C1=C(\C)C=S < C=C[C@@]12C[C@@H]1[C@@]2(C)C=S < C=C=C1C[C@@H]1[C@H](C)C=S
0, 57 ± 3, 81 ± 3, 112 ± 3

C/C=C1\C=C(C)ON=C1C < C=C1C=C(CC)C(C)=NO1 < C=CC1=C(C)NOC(C)=C1
0, 33 ± 3, 85 ± 3

CC(=O)C1CCOC1=C=O < CC1=CC(=C=O)OCCO1 < C=COC(=C=O)/C=C(/C)O < CC12C=C(OCCO1)C2=O < C=C1OCCOC2=C(O)C12
0, 63 ± 2, 89 ± 2, 180 ± 2, 238 ± 2

C=C1C[C@@](C)(Br)[C@H](F)O1 < C=C1C[C@@H](CBr)[C@H](F)O1 < C=C(O)C/C(=C/F)CBr < C#CC[C@@H](CBr)[C@@H](O)F < C=C=C[C@@H](CBr)[C@@H](O)F
0, 6 ± 3, 80 ± 3, 113 ± 3, 117 ± 3

N[C@@H]1CCNN2CSN[C@H]12 < N=CCCNN1CNSC1 < N/C=C/CNN1CNSC1 < C=NSCNNC/C=C/N
0, 68 ± 3, 70 ± 3, 130 ± 3